Calculated reaction path (gas phase, electronic energies; ±0.3 kcal/mol)

C=C[CH+]CCOC → C/C=C\C/C=[O+]\C ([1,5] hydrogen shift)

18
reactant, positions in Å
C 1.87 1.49 0.53
C 1.84 0.16 0.27
C 0.75 -0.67 0.65
C -0.49 -0.23 1.22
H 2.70 2.10 0.21
H 1.07 1.99 1.07
H 2.68 -0.31 -0.23
H 0.88 -1.73 0.48
H -1.03 -1.04 1.70
H -0.36 0.60 1.91
C -1.48 0.41 0.11
O -1.93 -0.52 -0.79
C -0.99 -0.84 -1.78
H -0.94 1.23 -0.36
H -2.33 0.77 0.68
H -0.09 -1.30 -1.31
H -1.44 -1.56 -2.45
H -0.67 0.05 -2.33

18
transition state, 11.5 kcal/mol above the reactant
C 1.39 1.20 -0.71
C 1.26 -0.10 -1.23
C 0.01 -0.64 -1.34
C -1.14 0.11 -0.79
H 2.31 1.52 -0.23
H 0.74 2.00 -1.06
H 2.14 -0.71 -1.35
H -0.12 -1.65 -1.70
H -2.04 -0.50 -0.72
H -1.36 0.96 -1.44
C -0.86 0.78 0.59
O -1.03 0.03 1.69
C -0.29 -1.19 1.74
H 0.28 1.10 0.48
H -1.42 1.71 0.72
H 0.78 -0.97 1.79
H -0.61 -1.69 2.65
H -0.51 -1.81 0.87

18
product, -22.6 kcal/mol relative to the reactant
C 1.54 2.04 -0.82
C 1.67 0.56 -0.80
C 0.69 -0.35 -0.71
C -0.80 0.00 -0.60
H 2.10 2.48 0.01
H 1.98 2.44 -1.73
H 2.68 0.17 -0.89
H 0.92 -1.40 -0.68
H -1.43 -0.80 -0.97
H -1.03 0.94 -1.10
C -0.80 0.17 0.85
O -1.10 -0.70 1.72
C -1.66 -2.00 1.34
H 0.51 2.39 -0.76
H -0.41 1.08 1.28
H -0.93 -2.52 0.72
H -1.81 -2.51 2.28
H -2.60 -1.83 0.82

Bond lengths, start to saddle to product (Å; atoms in order): C11–H14 1.09, 1.19, 3.04; C1–H14 2.95, 1.63, 1.09